Computed reactant, transition state and product (gas phase, electronic energies; ±0.5 kcal/mol)

C#CCC(N)C#N → C=C=C.N#CC=N

13
reactant, positions in Å
C -0.2 0.6 0.7
N 0.4 -0.5 1.5
C 0.4 1.9 1.1
N 0.8 2.9 1.3
C 0.1 0.4 -0.8
C -0.5 -0.9 -1.3
C -0.9 -2.0 -1.6
H -1.3 0.6 0.8
H 0.0 -1.4 1.2
H 1.4 -0.5 1.5
H -0.3 1.2 -1.4
H 1.2 0.4 -1.0
H -1.4 -2.9 -1.9

13
transition state, 50.1 kcal/mol above the reactant
C -0.2 0.5 1.0
N -0.0 -0.8 1.4
C 0.8 1.5 1.1
N 1.7 2.2 1.3
C -0.3 0.7 -1.2
C -0.4 -0.6 -1.4
C -0.4 -1.8 -1.0
H -1.2 0.9 1.1
H -0.3 -1.5 0.4
H 1.0 -1.0 1.5
H -1.2 1.3 -1.3
H 0.6 1.2 -1.4
H -0.4 -2.8 -1.3

13
product, +19.5 kcal/mol relative to the reactant
C -0.1 0.4 1.7
N 0.1 -0.8 2.1
C 0.9 1.4 1.4
N 1.7 2.2 1.2
C -0.3 0.8 -1.8
C -0.4 -0.5 -1.5
C -0.5 -1.7 -1.2
H -1.1 0.7 1.4
H -0.6 -2.0 -0.1
H 1.1 -0.9 2.3
H -1.2 1.4 -1.9
H 0.7 1.3 -1.8
H -0.6 -2.5 -1.9

Bond lengths, start to saddle to product (Å; atoms in order): C1–C5 1.54, 2.24, 3.45; N2–H9 1.01, 1.30, 2.68; C7–H9 3.06, 1.35, 1.08